Easiest reactions found, calculated (gas phase, electronic energies; products apart; closed-shell steps only; from a machine-learned potential)

{"reactant": "CS[C@@H](N=O)SS[C@H](N)CN", "reactions_kcal_mol": [{"product": "CSC(N=O)SS.N=CCN", "barrier": 41, "reaction_energy": 24, "error": 1}, {"product": "C=S.NCC(N)SS/C=N/O", "barrier": 41, "reaction_energy": 13, "error": 1}, {"product": "CS/C(=N\\O)SSC(N)CN", "barrier": 65, "reaction_energy": -15, "error": 1, "type": "[1,3] hydrogen shift"}, {"product": "CN.CSC(N=O)SSC=N", "barrier": 106, "reaction_energy": 23, "error": 1, "type": "loss of methylamine"}]}
{"reactant": "C=C(C)N(C)SC#N", "reactions_kcal_mol": [{"product": "C/N=C(/C)CN=C=S", "barrier": 27, "reaction_energy": -13, "error": 1, "type": "[3,3] sigmatropic shift"}, {"product": "C/C(CC#N)=[N+](\\C)[S-]", "barrier": 32, "reaction_energy": -3, "error": 1, "type": "[1,4] shift of a group"}, {"product": "C=NC(=C)C.N=C=S", "barrier": 46, "reaction_energy": 5, "error": 1}]}
{"reactant": "C[C@@H](/C=N\\N)[C@H](C)N(C)N", "reactions_kcal_mol": [{"product": "C[C@H](N(C)N)[C@@]1(C)C=N1.N", "barrier": 76, "reaction_energy": 21, "error": 2, "type": "loss of ammonia"}, {"product": "C[C@@H]([C]NN)[C@H](C)N(C)N", "barrier": 83, "reaction_energy": 40, "error": 1, "type": "[1,2] hydrogen shift"}]}